Addition, calculated (electronic energies, gas phase; relative to separate molecules; closed-shell steps only; machine-learned potential)

(barrier; kcal/mol)
C=CC=C.OCc1ccc[nH]1 | C=CC(C)OCc1ccc[nH]1 | 52 ± 1
[SiH3]c1ccc[nH]1.c1ccncc1 | [SiH3]c1[nH]ccc1C1C=CCC=N1 | 53 ± 1
BrC1=CCS1.NNC(=S)Cl | N/N=C(\Cl)S[C@@H]1CS[C@H]1Br | 28 ± 1
C#N.C=Cc1ccc[nH]1 | C=Cc1cccn1C=N | 67 ± 1
O=Cc1ccc[nH]1.c1c[nH]cn1 | O=C[C@@]1([C@H]2C=NC=N2)CC=CN1 | 54 ± 1
COc1ccc[nH]1.CS | CO[C@@H]1NC=C[C@H]1SC | 51 ± 2
C=CO.c1c[nH]c(C2CC2)c1 | C[C@@H](O)[C@H]1C=NC(C2CC2)=C1 | 42 ± 1
CC(=O)c1ccc[nH]1.F | CC(=O)C1(F)CC=CN1 | 46 ± 1
C#N.FC(F)(F)c1ccc[nH]1 | N#CC1(C(F)(F)F)C=CCN1 | 50 ± 1
CO.O=C(O)c1ccc[nH]1 | COC(O)(O)c1ccc[nH]1 | 41 ± 1